Calculated barriers (gas phase, electronic energies; relative to separate molecules; closed-shell steps only; from a machine-learned potential)

**CN[C@]1(C)C[C@@H]1C(=O)O**

| product | barrier (kcal/mol) |
|---|---|
| C/N=C(\C)C(C)C(=O)O | 41.4 ± 0.6 |
| CNC1(C)CC1=C(O)O | 81.7 ± 0.6 |
| CO/C(O)=C\CC(C)=N | 89.8 ± 0.7 |


**BrC1C=C[C]S1**

| product | barrier (kcal/mol) |
|---|---|
| S=C=C/C=C/Br | 14.9 ± 0.4 |
| BrC1=[S+][C-]=CC1 | 36.1 ± 0.4 |
| Brc1cc[c-][sH+]1 | 43.0 ± 0.4 |


**CC[C@](C)(Cl)[C@@H](CO)[C@@H](C)O**

| product | barrier (kcal/mol) |
|---|---|
| CC/C(C)=C(/CO)C(C)O.Cl | 49.1 ± 0.8 |
| C/C=C(/CO)C(C)(Cl)CC.O | 73.8 ± 0.8 |
| C.CC[C@](C)(Cl)[C@H](C=O)CO | 85.7 ± 0.8 |
| C=O.CC[C@](C)(Cl)C[C@@H](C)O | 99.7 ± 0.8 |
| C=C.C[C@@H](O)[C@H](CO)[C@@H](C)Cl | 114.6 ± 0.8 |


**CNC1=CCN(C)CC1**

| product | barrier (kcal/mol) |
|---|---|
| C=CC(=C)NC.C=NC | 58.9 ± 0.7 |
| C=CC(CCN=C)NC | 68.4 ± 0.6 |
| C=CC(C/C=N/C)NC | 77.1 ± 0.7 |
| C=CC(C/C=N\C)NC | 89.1 ± 0.6 |


**C=NC(O)F.CC(F)SC#N**

| product | barrier (kcal/mol) |
|---|---|
| CC(F)S/C=N/C/N=C(/O)F | 37.8 ± 0.8 |
| CC(F)SC(=N)C/N=C(\O)F | 39.3 ± 0.8 |
| CC(F)S/C=N/C/N=C(\O)F | 41.4 ± 0.8 |
| C=N[C@H](F)OC(=N)S[C@@H](C)F | 52.2 ± 0.8 |
| C=N[C@H](F)OC(=N)S[C@H](C)F | 53.6 ± 0.8 |


**N[C@]12CC[C@H](C1)[C@](O)([SiH3])O2**

| product | barrier (kcal/mol) |
|---|---|
| N[C@]1(O)CC[C@@H](C(=O)[SiH3])C1 | 40.0 ± 0.7 |
| NC1=CCC(C(O)(O)[SiH3])C1 | 44.2 ± 0.7 |
| N=C1CCC(C(O)(O)[SiH3])C1 | 46.8 ± 0.7 |
| NC1=CC(C(O)(O)[SiH3])CC1 | 52.1 ± 0.7 |
| CC[C@@H]1CC(=N)O[C@@]1(O)[SiH3] | 91.5 ± 0.7 |


**OCO[C@H](O)C(=S)[C@H](S)NO**

| product | barrier (kcal/mol) |
|---|---|
| ON[C@@H](S)[C@@]1(S)OCO[C@@H]1O | 35.2 ± 0.8 |
| C=O.ONC(S)C(=S)C(O)O | 50.8 ± 0.8 |
| O=CC(=S)C(S)NO.OCO | 53.7 ± 0.8 |
| N=C(S)C(=S)C(O)OCO.O | 67.6 ± 0.8 |


**C/N=N/[C@H]1CN=NS[C@@H]1C**

| product | barrier (kcal/mol) |
|---|---|
| C/N=N/[C@H]1CS[C@@H]1C.N#N | 32.6 ± 2.1 |
| CN/N=C1\CN=NSC1C | 67.3 ± 0.7 |
| C=NN[C@H]1CN=NS[C@@H]1C | 68.0 ± 0.7 |
| C=CC(CNN=S)/N=N/C | 70.0 ± 0.7 |